Computed barriers and reaction energies (gas phase, no zero-point energy; reactants and products apart; closed-shell steps only)

C[C@@H](F)[C@@:1]1([OH:2])[NH:3][C@@H:4]1[Cl:5] → CC(F)[C:1](=[O:2])[CH:4]=[NH:3].[ClH:5] (loss of hydrogen chloride): broken C1-N3, O2-H6, C4-Cl5; formed Cl5-H6; activation energy 135 ± 2 kJ/mol, reaction energy -7 ± 2 kJ/mol

C[C@@H](F)[C@@]1(O)[NH:1][C@@H:2]1[Cl:3] → C[C@@H](F)[C@@]1(O)[N:1]=[CH:2]1.[ClH:3] (loss of hydrogen chloride): broken N1-H4, C2-Cl3; formed Cl3-H4; activation energy 241 ± 2 kJ/mol, reaction energy +103 ± 2 kJ/mol

C[C@@H:1]([F:2])[C@:3]1([OH:4])[C@@H](Cl)[NH:5]1 → C[C@H:1]1[C:3](=[O:4])[C@@H](Cl)[NH:5]1.[FH:2] (loss of hydrogen fluoride): broken C1-F2, C3-N5, O4-H6; formed C1-N5, F2-H6; activation energy 243 ± 2 kJ/mol, reaction energy +9 ± 2 kJ/mol

C[C@@H](F)[C@:1]1([OH:2])[C@@H](Cl)[NH:3]1 → C[C@@H](F)[C:1]1=[N:3][C@@H]1Cl.[OH2:2] (loss of water): broken C1-O2, N3-H4; formed O2-H4; activation energy 255 ± 2 kJ/mol, reaction energy +99 ± 2 kJ/mol

O[C@]1([C@@H:2]([CH3:1])[F:3])N[C@@H]1Cl → O[C@]1([CH:2]=[CH2:1])N[C@@H]1Cl.[FH:3] (loss of hydrogen fluoride): broken C1-H4, C2-F3; formed F3-H4; activation energy 270 ± 2 kJ/mol, reaction energy +78 ± 2 kJ/mol

C[C@@H](F)[C@@:1]1(O)[NH:2][C@@H:3]1Cl → CC(F)[C:1]O.Cl[CH:3]=[NH:2] (retro-[2+1] cycloaddition): broken C1-N2, C1-C3; activation energy 274 ± 2 kJ/mol, reaction energy +220 ± 2 kJ/mol

C=[C:3]=[N:4]C(C)C.OC1=[CH:2]OC1=[CH2:1] → C=[C:3]1[CH2:1]C2=C(O)[CH:2](O2)[N:4]1C(C)C ([4+2] cycloaddition): formed C1-C3, C2-N4; activation energy 159 ± 4 kJ/mol, reaction energy -32 ± 4 kJ/mol

Br[C:2]1=[CH:3]NOC1.C1CSS[NH:1]C1 → Br[C:2]1([N:1]2CCCSS2)CON[CH2:3]1 (addition): broken N1-H4; formed N1-C2, H4-C3; activation energy 251 ± 4 kJ/mol, reaction energy -102 ± 4 kJ/mol

C(=[C:3]1/O[PH:2]C1=[CH2:1])/[SH:4] → C([C:3]12O[PH:2]1=C2[CH3:1])=[S:4] (rearrangement): broken S4-H5; formed C1-H5, P2-C3; activation energy 246 ± 2 kJ/mol, reaction energy -10 ± 2 kJ/mol

S/[CH:4]=[C:3]1\O[PH:2]C1=[CH2:1] → S[CH:4]1[CH2:1]C2=[PH:2]3O[C:3]231 (rearrangement): formed C1-C4, P2-C3; activation energy 257 ± 2 kJ/mol, reaction energy +150 ± 2 kJ/mol

C=C1/C(=[CH:2]/S)O[PH:1]1 → C=C1[C-]([CH2:2]S)[O+]=[P:1]1 ([1,4] hydrogen shift): broken P1-H3; formed C2-H3; activation energy 280 ± 2 kJ/mol, reaction energy +130 ± 9 kJ/mol